Computed reactions and their energies (gas phase, electronic energies; products apart; closed-shell steps only; ±0.6 kcal/mol)

**O=CCCc1cccs1**
  C=COC1C=CSC1=C   energy change +38 kcal/mol
  O/C=C\Cc1cccs1   energy change +8 kcal/mol
  O=C1CCC12C=CCS2   energy change +19 kcal/mol
  C=CC=O.c1ccsc1   energy change +24 kcal/mol
  C=Cc1cccs1.C=O   energy change +29 kcal/mol
  O=C[C@@H]1C[C@]12C=CCS2   energy change +26 kcal/mol
  OC1CCc2sccc21   energy change -4 kcal/mol
  C=C1CC=CS1.C=C=O   energy change +42 kcal/mol